Calculated relative energies of isomers, kcal/mol (gas phase, electronic energies; best shapes found; machine-learned potential)

C=C[C@H]1B[C@@H](C)/C(=N\C)O1 < B/C(C)=C/N(C)/C=C\C=O < B/C(C)=C1\OC=CCN1C
0.0, 8.1 ± 0.7, 9.8 ± 0.7

CSC1=C(C)OCCS1 < C=C1O[C@H](C)S[C@@H]1SC < C=CSC(SC)C(C)=O < C/C=[S+]\C(SC)=C(\C)[O-] < CS[C@H]1O[C@]1(C)CC=S
0.0, 3.8 ± 0.6, 4.8 ± 0.6, 22.9 ± 0.6, 25.1 ± 0.6

C=NCC/C=C(/C)CF < C=NCC/C=C(\C)CF < C=C(CF)C1CCN1C
0.0, 0.2 ± 0.6, 10.1 ± 0.6

CC(=O)C=C=CO < C[C@H]1O[C@@H]1C=C=O < CC(O)C=C=C=O < CCC(=O)C#CO < CC(=O)CC#CO < CC1C=C=C(O)O1 < C=CC(O)C#CO < C[C@H]1O[C@@H]1C#CO
0.0, 3.6 ± 0.3, 6.1 ± 0.3, 9.2 ± 0.3, 9.7 ± 0.3, 19.1 ± 0.3, 28.6 ± 0.3, 35.1 ± 0.3

CC(C)=C(C)CC(O)=[OH+] < C[C+](C)C(C)CC(=O)O < C=C(O)[O+]1C(C)C1(C)C
0.0, 9.2 ± 0.4, 40.5 ± 0.4

CCC1CNC=C1Cl < CCC#CC(Cl)NC < CCC1=[C-]C(Cl)[NH+]1C
0.0, 27.8 ± 0.6, 83.8 ± 0.6